Computed activation energies (gas phase, electronic energies; relative to separate molecules; closed-shell steps only)

Start: C[Si](C)(C)C(=O)CC(=O)C(N)=O

| product | barrier (eV) |
|---|---|
| C[Si](C)(C)C(=O)CC(=O)C(=N)O | 2.24 ± 0.04 |
| C[Si](C)(C)C(=O)CC1(O)OC1=N | 2.30 ± 0.04 |
| C[Si](C)(C)C1(O)CC(=O)C(=N)O1 | 2.30 ± 0.04 |
| C[Si](C)(C)C1(O)CC(=O)C(=O)N1 | 2.48 ± 0.04 |
| C[Si](C)(C)C(=O)/C=C(\O)C(N)=O | 2.87 ± 0.04 |
| C[Si](C)(C)C(=O)CC=O.N=C=O | 4.46 ± 0.04 |


Start: C#CCSC#N.NN=C=C(N)O

| product | barrier (eV) |
|---|---|
| C#CCSC(=N)/C(=N/N)C(=N)O | 0.21 ± 0.04 |


Start: C=CC(=S)C(=O)Cl

| product | barrier (eV) |
|---|---|
| O=C(Cl)C1=CCS1 | 1.18 ± 0.02 |
| [S-]C1=CC[O+]=C1Cl | 1.68 ± 0.02 |
| C=C=C(S)C(=O)Cl | 2.70 ± 0.02 |
| C=C=C([S-])C(=[OH+])Cl | 2.71 ± 0.09 |


Start: C=C(NC)C(=O)CNO

| product | barrier (eV) |
|---|---|
| C/N=C1\CC1(O)CNO | 2.25 ± 0.03 |
| C=C(NC)C(=O)C=N.O | 2.28 ± 0.03 |
| C=C(NC)/C([O-])=C/[NH2+]O | 2.84 ± 0.03 |
| C=C=C(O)CNO.C=N | 3.63 ± 0.03 |


Start: CCC1=CC(C)(SC)C1

| product | barrier (eV) |
|---|---|
| C=C(/C=C(/C)SC)CC | 1.70 ± 0.03 |
| C=S.CCC1C=C(C)C1 | 1.95 ± 0.03 |
| C=C1C=C(CC)C1.CS | 2.78 ± 0.03 |
| CC=C=CC(C)(C)SC | 3.53 ± 0.09 |


Start: O=C(CCO)CC(=O)C(F)F

| product | barrier (eV) |
|---|---|
| C=C(O)CC(=O)C(F)F.C=O | 1.83 ± 0.03 |
| O=C(/C=C(\O)CCO)C(F)F | 2.66 ± 0.03 |
| OCCC1(O)CC(=C(F)F)O1 | 2.95 ± 0.03 |
| O=C(C/C(O)=C\CO)C(F)F | 3.04 ± 0.03 |
| O=C(CCO)CC(O)=C(F)F | 3.54 ± 0.03 |
| C=O.CC(=O)CC(=O)C(F)F | 4.33 ± 0.03 |


Start: CON/C=C1\CC=C1C

| product | barrier (eV) |
|---|---|
| C=O.CC1=CCC1C=N | 1.24 ± 0.03 |


Start: C/C(=C\CN(N)CN)CN

| product | barrier (eV) |
|---|---|
| C/C(=C\CNN)CN.C=N | 3.74 ± 0.03 |